Isomers, calculated energies in kcal/mol (gas phase, no zero-point energy; best shapes found; from a machine-learned potential)

O[SiH2]C#CCCCBr < O=C=C([SiH3])CCCBr < OC1=C(CCCBr)[SiH2]1 < O=C1[SiH2]C1CCCBr
0.0, 22.4 ± 0.6, 46.9 ± 0.6, 52.3 ± 0.6

---

CC[C@](C)(Cl)[C@H]1NB1C < CC[C@](C)(Cl)[C@@H]1NB1C < CBC(=N)C(C)(Cl)CC < C[BH2-][N+]#CC(C)(Cl)CC
0.0, 0.1 ± 0.6, 11.9 ± 0.6, 15.5 ± 0.6

---

NC1C(=O)CC=C1F < N=C1C(F)=CCC1O < O=C1CC[C@]2(F)N[C@H]12 < NC1C(O)=CC=C1F < N/C=C(F)/C=C\C=O < O[C@]12CC=C(F)[C@H]1N2
0.0, 2.9 ± 0.6, 7.0 ± 0.6, 10.4 ± 0.6, 11.0 ± 0.6, 20.8 ± 0.6

---

C#CC(=C)C#CC(N)=O < C#CC(=C)C#CC(=N)O < C#CC(=C)C1=CC(=N)O1
0.0, 11.0 ± 0.6, 12.4 ± 0.6

---

C=CC(=O)P1C(=O)[C@H](O)[C@H]1C < C=CC(=O)P(CC)C(=O)C=O < C=C[C@@]1(O)O[C@H]2C(=O)P1[C@@H]2C < C=CC(=O)P(C=C)/C(O)=C\O
0.0, 0.5 ± 0.8, 5.9 ± 0.8, 14.6 ± 0.8

---

CC[C@H](C1=CCS1)[C@H](C)F < CC/C(=C/[C@H]1CS1)[C@H](C)F < CCC(=C=CCS)C(C)F
0.0, 0.1 ± 0.7, 14.3 ± 0.7

---

C=C(C(C)=O)[Si](C)(C)C < C/C(=C\C=O)[Si](C)(C)C < C=C=CCO[Si](C)(C)C < C=C1CC1O[Si](C)(C)C < C=C(C1CO1)[Si](C)(C)C < C=C=COC[Si](C)(C)C
0.0, 6.9 ± 0.6, 7.6 ± 0.6, 14.2 ± 0.6, 30.4 ± 0.6, 44.6 ± 0.6

---

C=C([O-])CC(=O)OO < O=C(C/C=C/[O-])OO < O=C1CC(C[O-])OO1 < [O-]/C(=C/C1CO1)OO < O=C(CC1CO1)O[O-] < [O-]C1(CC2CO2)OO1 < O=C1C[CH-]OCOO1
0.0, 6.1 ± 0.3, 14.6 ± 0.4, 26.8 ± 0.3, 26.9 ± 0.3, 32.8 ± 0.3, 51.3 ± 0.4

---

CO/C(=N/O)C(C)=O < C=C(O)/C(=N\O)OC < COC1=NOC1(C)O < COC(N=O)C(C)=O
0.0, 5.8 ± 0.6, 11.3 ± 0.6, 19.0 ± 0.6

---

ClC1C=COCN1 < O=C/C=C\NCCl < C=NC(Cl)CC=O
0.0, 1.0 ± 0.5, 5.3 ± 0.5